Ring opening, calculated (gas phase, electronic energies; closed-shell steps only)

(barrier, reaction energy; kcal/mol)
O=C=C=C1NCS1>>C=[NH+]C([S-])=C=C=O  33.6 ± 0.5  17.4 ± 0.5
C#C[C@H]1N[C@@]1(C)Cl>>C#C[CH-]/[NH+]=C(\C)Cl  39.8 ± 0.5  15.6 ± 0.5
CC1=CCC(N=O)=C(C)S1>>C=C/C(C)=[S+]/C(C)=C=N[O-]  75.0 ± 2.1  48.4 ± 0.7
CCN1CC1C(C)C>>C=[N+]([CH-]C(C)C)CC  50.6 ± 0.6  21.8 ± 0.6
O=C1CCC2=C1CC2F>>C=C1C(=O)CC/C1=C\F  29.9 ± 0.6  -15.5 ± 0.6
CC1(CCl)CN=C1N>>C=N/C(N)=C(/C)CCl  37.0 ± 0.6  5.5 ± 0.6